Isomers by computed energy, kcal/mol (gas phase, electronic energies; best shapes found; machine-learned potential, ±0.7 kcal/mol)

isomer,energy
C/C(=N\C(C)C)C(N)O,0.0
C/C(=N/C(C)C)C(N)O,4.7
C/C(=C\N)N(C)C(C)O,12.6
C/C(=C\N)N(O)C(C)C,39.6

isomer,energy
CO/C(=C/CP(C)Cl)CCl,0.0
CO[C@](Cl)(CCl)[C@H]1CP1C,18.0
C=P[C@H](C)[C@@](Cl)(CCl)OC,24.2
C=PCCC(Cl)(CCl)OC,25.6